[1,5] hydrogen shift, calculated reaction energy and barrier (gas phase, electronic energies; closed-shell steps only; from a machine-learned potential, ±0.6 kcal/mol)

(reaction energy, barrier; kcal/mol)
N/C=C(/Cl)C(O)=S>>N=C/C(Cl)=C(/O)S  13  14
C/C=C1\C(=O)C[C@H]2CN[C@@]12C>>C=CC1=C(O)C[C@H]2CN[C@@]12C  8  33
C=C(/C=C(\C)CP)C(C)=O>>C=C(/C=C(\C)C(C)=O)CP  -1  37
C=C(C)C1=C(NC)C1>>C/N=C1\CC1=C(C)C  -4  37
C=C1/C(=C\C)C/C1=C\C#N>>C=CC1=C(C)/C(=C/C#N)C1  -6  38
C/C=C(/N)C(=O)S>>C=C/C(N)=C(\O)S  14  39
CCC(=C=N)/C(Cl)=C/ON>>CC/C(C#N)=C(\Cl)CON  -24  39
C=C(C)NC(C)=C=C=C=O>>C=C(C)/N=C(\C)C#CC=O  -6  46
CCCOC#C/N=C(\C)CCl>>C=C(CCl)N=C=COCCC  -7  47
O=C=C/C(Cl)=C1/CC1F>>O=C/C=C(/Cl)C1=C(F)C1  18  53
C=C=C=C(C)N=C>>C=NC(=C)C#CC  -11  58
O=NC#C/N=C1\C=CNC1>>O=NC=C=NC1=C=CNC1  33  61
SC1=C2C=C[C]N2S1>>S=C1SN2[C]CC=C12  -14  63
CC1C/C1=C(N)/C=C/O>>CC1C=C1/C(N)=C/CO  16  90
CCC1=NCO/C1=N\C>>C=NC1=C(CC)NCO1  22  102